Calculated reactions, lowest barriers found (electronic energies, gas phase; reactants and products apart; closed-shell steps only; machine-learned potential)

Reactions of CC(CF)=C1NCCN1
* C=C(C)C1=NCCN1.F, Ea = 18 ± 1 kcal/mol, reaction energy 0 ± 1 kcal/mol  (loss of hydrogen fluoride)
* CC(CF)C1=NCCN1, Ea = 58 ± 1 kcal/mol, reaction energy -10 ± 1 kcal/mol  ([1,3] hydrogen shift)
* C/C(=C\F)C1=NCCN1.[H][H], Ea = 61 ± 1 kcal/mol, reaction energy 24 ± 1 kcal/mol  (loss of hydrogen)
* C=C(CF)C1=NCCN1.[H][H], Ea = 63 ± 1 kcal/mol, reaction energy 26 ± 1 kcal/mol  (loss of hydrogen)
* C/C(CF)=C1\[N-]CC[NH2+]1, Ea = 73 ± 1 kcal/mol, reaction energy 38 ± 1 kcal/mol  (hydrogen shift)

Reactions of C=C(F)[C@@]1(C=O)CNN[C@H]1C
* C=NNC(C)/C(=C\O)C(=C)F, Ea = 37 ± 1 kcal/mol, reaction energy 9 ± 1 kcal/mol
* C=CNNC/C(=C/O)C(=C)F, Ea = 49 ± 1 kcal/mol, reaction energy 21 ± 1 kcal/mol

Reactions of O=C1N=C=NCNS1
* C=[NH+][S-].N#CN=C=O, Ea = 18 ± 1 kcal/mol, reaction energy 18 ± 1 kcal/mol  (retro-[4+3] cycloaddition)
* N#CN1CNSC1=O, Ea = 42 ± 1 kcal/mol, reaction energy -17 ± 1 kcal/mol  ([1,3] shift of a group)
* N#C/N=C\NSC=O, Ea = 55 ± 1 kcal/mol, reaction energy -8 ± 1 kcal/mol

Reactions of ClC1OCSS1.OCC(Cl)SO
* O.OC[C@@H](Cl)S[C@@]1(Cl)OCSS1, Ea = 71 ± 1 kcal/mol, reaction energy -14 ± 1 kcal/mol

Reactions of C=C1CCC(=N)C1
* C=C1CC=C(N)C1, Ea = 73 ± 1 kcal/mol, reaction energy 1 ± 1 kcal/mol  ([1,3] hydrogen shift)
* C=C(C)CCC#N, Ea = 76 ± 1 kcal/mol, reaction energy -3 ± 1 kcal/mol
* C=C1C[C@@]2(N)C[C@@H]12, Ea = 82 ± 1 kcal/mol, reaction energy 35 ± 1 kcal/mol
* C[C@@]12CC(=N)[C@@H]1C2, Ea = 83 ± 2 kcal/mol, reaction energy 25 ± 1 kcal/mol

Reactions of CCC1(C)CC(S)=C=NO1
* C=C(S)C#N.CCC(C)=O, Ea = 3 ± 1 kcal/mol, reaction energy -61 ± 1 kcal/mol  (retro-[4+2] cycloaddition)
* CCC1(C)CC(=S)C=NO1, Ea = 24 ± 1 kcal/mol, reaction energy -46 ± 1 kcal/mol  ([1,3] hydrogen shift)